Reactions found by calculation (electronic energies, gas phase; reactants and products apart; closed-shell steps only; from a machine-learned potential)

reactant: CN(N)C=[C:1]=[S:2].S/C(C=[CH2:3])=C/[SH:4]
product: CN(N)/C=[CH:1]\[S:2][CH2:3]/C=C(\S)C=[S:4]
bonds: broken S4–H5; formed C1–H5, S2–C3
barrier: 15.5 ± 2.2 kcal/mol
reaction energy: -32.4 ± 0.8 kcal/mol

reactant: C=C/[C:3](S)=C\[SH:4].CN(N)[CH:1]=[C:2]=S
product: C=C[C:3](S)(C=[S:4])[C:2](=S)[CH2:1]N(C)N
bonds: broken S4–H5; formed C1–H5, C2–C3
barrier: 20.5 ± 0.9 kcal/mol
reaction energy: -20.1 ± 0.8 kcal/mol

reactant: CC(=C(Cl)[C:2](C)(N)[CH3:3])[CH3:1]
product: CC(/C(Cl)=[C:2](\C)N)=[CH2:1].[CH4:3]
bonds: broken C1–H4, C2–C3; formed C3–H4
barrier: 73.1 ± 0.6 kcal/mol
reaction energy: +9.5 ± 0.6 kcal/mol

reactant: CC(C)=[C:1](Cl)[C:2](C)(N)[CH3:3]
product: CC(C)=[CH:1]Cl.C[C:2](N)=[CH2:3]
bonds: broken C1–C2, C3–H4; formed C1–H4
barrier: 74.9 ± 0.6 kcal/mol
reaction energy: +14.9 ± 0.6 kcal/mol

reactant: CC(C)(N)[C:3](=[C:1](C)[CH3:2])[Cl:4]
product: CC(C)(N)/[C:3](=[C:1](/C)[Cl:4])[CH3:2]
bonds: broken C1–C2, C3–Cl4; formed C1–Cl4, C2–C3
barrier: 75.7 ± 0.6 kcal/mol
reaction energy: +0.3 ± 0.6 kcal/mol

reactant: CC([CH3:1])=[C:2](Cl)C(C)(C)[NH2:3]
product: CC(=[CH2:1])[CH:2](Cl)C(C)(C)[NH2:3]
bonds: broken C1–H4, N3–H5; formed C2–H5, N3–H4
barrier: 82.4 ± 2.1 kcal/mol
reaction energy: -3.4 ± 0.6 kcal/mol

reactant: C=C[C@:1](C)([SiH3:2])[C@H:3](C)[O:4]C=O
product: C=C/[C:1](C)=[CH:3]/C.O=C[O:4][SiH3:2]
bonds: broken C1–Si2, C3–O4; formed Si2–O4
barrier: 41.3 ± 0.7 kcal/mol
reaction energy: -10.5 ± 0.7 kcal/mol

reactant: C=C[C@](C)([SiH3])[C@H:1]([CH3:2])[O:3]C=[O:4]
product: C(=[O:3])[OH:4].C=CC(C)([SiH3])[CH:1]=[CH2:2]
bonds: broken C1–O3, C2–H5; formed O4–H5
barrier: 49.8 ± 0.7 kcal/mol
reaction energy: +17.9 ± 0.7 kcal/mol

reactant: C[C@H](OC=O)[C@](C)([CH:2]=[CH2:1])[SiH3:3]
product: C[C@H](OC=O)[C@]1(C)[C@@H:2]([CH3:1])[SiH2:3]1
bonds: broken Si3–H4; formed C1–H4, C2–Si3
barrier: 63.1 ± 0.7 kcal/mol
reaction energy: +7.3 ± 0.7 kcal/mol

reactant: C=C[C@@](C)([C@H](C)O[CH:2]=[O:3])[SiH3:1]
product: C=C[C@@]1(C)[C@H](C)O[C@@H:2]([OH:3])[SiH2:1]1
bonds: broken Si1–H4; formed Si1–C2, O3–H4
barrier: 82.0 ± 0.7 kcal/mol
reaction energy: +5.5 ± 0.7 kcal/mol

reactant: CC(C)CO[N+:1](=O)O[BH3-:2]
product: CC(C)CO[NH+:1]([O-])O[BH2:2]
bonds: broken B2–H3; formed N1–H3
barrier: 32.4 ± 0.8 kcal/mol
reaction energy: -24.4 ± 0.6 kcal/mol